Calculated reactions (gas phase, electronic energies; relative to separate molecules; closed-shell steps only)

reactant: COCC(O)O.O=C=C[SiH3]
product: COCC(O)O/C(O)=C/[SiH3]
barrier: 39 ± 1 kcal/mol

reactant: COCC(O)O.O=C=C[SiH3]
product: COCC(O)OC(=O)C[SiH3]
barrier: 42 ± 1 kcal/mol

reactant: COCC(O)O.O=C=C[SiH3]
product: O=CC([SiH3])COCC(O)O
barrier: 67 ± 1 kcal/mol

---

reactant: CCNC(O)(F)S
product: CCNC(=O)S.F
barrier: 21 ± 1 kcal/mol

reactant: CCNC(O)(F)S
product: CCNC(O)=S.F
barrier: 23 ± 1 kcal/mol

reactant: CCNC(O)(F)S
product: CCNC(=O)F.S
barrier: 28 ± 1 kcal/mol

reactant: CCNC(O)(F)S
product: CCN.O=C(F)S
barrier: 35 ± 1 kcal/mol

---

reactant: CC(NO)NC(C)(C)Cl
product: CC(C)=[NH+]C(C)NO.[Cl-]
barrier: 20 ± 1 kcal/mol

reactant: CC(NO)NC(C)(C)Cl
product: CC(=N)NC(C)(C)Cl.O
barrier: 64 ± 1 kcal/mol

reactant: CC(NO)NC(C)(C)Cl
product: CC(NC(C)(C)Cl)[NH2+][O-]
barrier: 64 ± 1 kcal/mol

reactant: CC(NO)NC(C)(C)Cl
product: C=CNC(C)(C)Cl.NO
barrier: 73 ± 1 kcal/mol

reactant: CC(NO)NC(C)(C)Cl
product: C.CC(C)(Cl)/N=C\NO
barrier: 104 ± 1 kcal/mol

---

reactant: OCCC(S)=C1CC1
product: C=C(S)C1CC1.C=O
barrier: 38 ± 1 kcal/mol

reactant: OCCC(S)=C1CC1
product: C=O.CC(S)=C1CC1
barrier: 94 ± 1 kcal/mol

---

reactant: CCC(C)C(=N)/C=C/F
product: C=CCC.N=C=CCF
barrier: 74 ± 1 kcal/mol

reactant: CCC(C)C(=N)/C=C/F
product: C/C=C\C.N=C=CCF
barrier: 75 ± 1 kcal/mol

reactant: CCC(C)C(=N)/C=C/F
product: C#CC(=N)C(C)CC.F
barrier: 81 ± 1 kcal/mol

reactant: CCC(C)C(=N)/C=C/F
product: CC[C@H]1C[C@]1(N)/C=C/F
barrier: 84 ± 2 kcal/mol

reactant: CCC(C)C(=N)/C=C/F
product: C=CF.CCC(C)C#N
barrier: 95 ± 1 kcal/mol

reactant: CCC(C)C(=N)/C=C/F
product: CCCC.N#C/C=C/F
barrier: 103 ± 1 kcal/mol

---

reactant: CS/C(C)=N\C(=S)C(C)O
product: CS/C(C)=N\[C@]1(S)O[C@H]1C
barrier: 50 ± 1 kcal/mol

reactant: CS/C(C)=N\C(=S)C(C)O
product: CC=O.CSC(C)N=C=S
barrier: 52 ± 1 kcal/mol

reactant: CS/C(C)=N\C(=S)C(C)O
product: C=CO.CSC(C)N=C=S
barrier: 55 ± 1 kcal/mol

reactant: CS/C(C)=N\C(=S)C(C)O
product: CS/C(=N\C(C)=S)C(C)O
barrier: 62 ± 1 kcal/mol

reactant: CS/C(C)=N\C(=S)C(C)O
product: C=C(NC(=S)C(C)O)SC
barrier: 62 ± 1 kcal/mol

reactant: CS/C(C)=N\C(=S)C(C)O
product: CC#[N+][C@]([S-])(SC)[C@@H](C)O
barrier: 71 ± 1 kcal/mol

reactant: CS/C(C)=N\C(=S)C(C)O
product: C=CC(=S)/N=C(/C)SC.O
barrier: 73 ± 1 kcal/mol

---

reactant: CCC(O)(CF)/C(C)=C(\C)O
product: C/C=C(/C)O.CCC(=O)CF
barrier: 67 ± 1 kcal/mol

reactant: CCC(O)(CF)/C(C)=C(\C)O
product: C/C(O)=C(/C)C(=O)CF.CC
barrier: 89 ± 1 kcal/mol

reactant: CCC(O)(CF)/C(C)=C(\C)O
product: C.CCC(O)(CF)C(C)=C=O
barrier: 91 ± 1 kcal/mol

reactant: CCC(O)(CF)/C(C)=C(\C)O
product: CCC(=O)/C(C)=C(\C)O.CF
barrier: 97 ± 1 kcal/mol

---

reactant: CNC#CC(N)=O
product: CN=C=C=C(N)O
barrier: 42 ± 1 kcal/mol

reactant: CNC#CC(N)=O
product: CNC#CC(=N)O
barrier: 45 ± 1 kcal/mol

reactant: CNC#CC(N)=O
product: CN=C=C=C=O.N
barrier: 56 ± 1 kcal/mol

reactant: CNC#CC(N)=O
product: C[NH+]=C=CC(=N)[O-]
barrier: 59 ± 1 kcal/mol

---

reactant: C=CP(C)NC
product: C/C=P/C.C=N
barrier: 48 ± 1 kcal/mol

reactant: C=CP(C)NC
product: C=P(=CC)NC
barrier: 67 ± 1 kcal/mol

reactant: C=CP(C)NC
product: CC1N(C)P1C
barrier: 72 ± 1 kcal/mol

reactant: C=CP(C)NC
product: CP1CCCN1
barrier: 95 ± 1 kcal/mol

reactant: C=CP(C)NC
product: CC1CNP1C
barrier: 100 ± 1 kcal/mol

---

reactant: C=C1CSC(C)PCN1N
product: CC1=[N+]([NH-])CPC(C)SC1
barrier: 38 ± 1 kcal/mol

reactant: C=C1CSC(C)PCN1N
product: C=C(CS)N(N)C/P=C/C
barrier: 63 ± 1 kcal/mol

---

reactant: CC(N)(N)N=S.NC(=O)C=C=O
product: CC(N)(N)N1SOC(N)=CC1=O
barrier: 3 ± 2 kcal/mol

---

reactant: C[C@H](Cl)C1=C=NOC[C@H]1N
product: C=O.CC(Cl)/C(C#N)=C/N
barrier: 3 ± 1 kcal/mol

reactant: C[C@H](Cl)C1=C=NOC[C@H]1N
product: C[C@H](Cl)[C@]1(C#N)OC[C@H]1N
barrier: 8 ± 1 kcal/mol

reactant: C[C@H](Cl)C1=C=NOC[C@H]1N
product: C=CN.CC(Cl)C#CN=O
barrier: 44 ± 1 kcal/mol